Calculated reactions, lowest barriers found (gas phase, electronic energies; reactants and products apart; from a machine-learned potential)

reaction, barrier, reaction energy (kJ/mol)
NNC(=O)/N=N\C=O >> NN/C(O)=N/N=C=O  166 ± 2  -65 ± 2
NNC(=O)/N=N\C=O >> NNc1n[nH]c(=O)o1  170 ± 2  -134 ± 2
CC1(F)CC=C(CN)N1 >> CC1=NC(CN)=CC1.F  171 ± 3  49 ± 3
CC1(F)CC=C(CN)N1 >> C[C@@]1(F)CC[C@]2(CN2)N1  292 ± 3  67 ± 3
CC1(F)CC=C(CN)N1 >> CC1=CCC(CN)=N1.F  306 ± 3  49 ± 3
CC1(F)CC=C(CN)N1 >> C=C1C=CC(C)(F)N1.N  318 ± 3  54 ± 3
CC1(F)CC=C(CN)N1 >> C=C[C-](CN)/[NH+]=C(/C)F  333 ± 9  221 ± 3
CC1(F)CC=C(CN)N1 >> CC1(F)CC=C([CH-]N)[NH2+]1  343 ± 3  261 ± 3
CC1(F)CC=C(CN)N1 >> C.NCC1=CCC(F)=N1  437 ± 3  81 ± 3
CC(=O)C(C(C)C)C(N)(N)S >> CC(=O)[C@@H](C(C)C)[C@@](N)([NH3+])[S-]  122 ± 3  48 ± 3
CC(=O)C(C(C)C)C(N)(N)S >> CC(=O)[C@@H](C(C)C)[C@](N)([NH3+])[S-]  127 ± 3  49 ± 3
CC(=O)C(C(C)C)C(N)(N)S >> CC(=O)C(C(N)=S)C(C)C.N  131 ± 3  -24 ± 3
CC(=O)C(C(C)C)C(N)(N)S >> CC(=O)C(C(=N)S)C(C)C.N  245 ± 3  31 ± 3
CC(=O)C(C(C)C)C(N)(N)S >> C[C@@H]1CO[C@@H](C)[C@H]1C(N)(N)S  411 ± 9  29 ± 3
O=CCl.S=C(Cl)C1CS1 >> O=CSC(Cl)(Cl)C1CS1  133 ± 3  -40 ± 3
O=CCl.S=C(Cl)C1CS1 >> OC(Cl)S/C(Cl)=C1\CS1  143 ± 3  14 ± 3
O=CCl.S=C(Cl)C1CS1 >> O=CSC(CCl)C(=S)Cl  220 ± 3  -84 ± 3
O=CCl.S=C(Cl)C1CS1 >> ClCOS/C(Cl)=C1\CS1  225 ± 3  83 ± 3